Isomers, calculated energies in kJ/mol (gas phase, no zero-point energy; best shapes found; from a machine-learned potential, ±2 kJ/mol)

isomer,energy
C=CCC(=C=O)C=S,0
C=C(C=S)C1=CCO1,101
S=CC1=C2OCC2C1,235
S/C=C1\[C@@H]2[C@H]3CO[C@]132,317

isomer,energy
CCNC1=C(C)CC(O)C1,0
CCN/C(C)=C(\C)CC=O,42
CCNC(CC=O)=C(C)C,45
C=C(C)C(CC=O)NCC,60
CCN[C@@]12C[C@@H](C[C@H]1C)O2,69
CCN[C@@H]1C[C@@H]2C[C@@]1(C)O2,88
CCN=C=C(C)CC(C)O,93

isomer,energy
O=C/C=C1\CC=NS1,0
O=C/C=C1/CC=NS1,8
OC=C=C1CC=NS1,115
O=CC#CC/C=N\S,189
O=CC#CC/C=[NH+]\[S-],207
OC=C=C1C=C[N-][SH+]1,279

isomer,energy
O=NN1CCCCC1,0
CC1CCN(N=O)C1,10
C=CCCN(C)N=O,90
CN1CC=CCN1O,106
CN1CC=CCON1,165